Computed reactions and barriers (electronic energies, gas phase; products apart; closed-shell steps only; from a machine-learned potential)

CC1=C[C:1](F)([F:2])O[NH:3]1>>Cc1c[c:1](F)o[n:3]1.[FH:2]
broken C1–F2, N3–H4; formed F2–H4
reaction energy 0.0 ± 0.6 kcal/mol   Ea = 46.8 ± 0.6 kcal/mol

CC1=[CH:1][C:2](F)([F:3])[O:4][NH:5]1>>CC([CH:1]([C:2](F)=[O:4])[F:3])=[NH:5]
broken C2–F3, O4–N5; formed C1–F3
reaction energy -31.2 ± 0.6 kcal/mol   Ea = 56.1 ± 2.1 kcal/mol

CC1=[CH:1][C:2](F)([F:3])ON1>>CC1=[C:1]=[C:2](F)ON1.[FH:3]
broken C1–H4, C2–F3; formed F3–H4
reaction energy 56.2 ± 0.6 kcal/mol   Ea = 62.8 ± 0.6 kcal/mol